Calculated reactions, lowest barriers found (gas phase, electronic energies; from a machine-learned potential, ±0.6 kcal/mol)

reaction, reaction energy, barrier (kcal/mol)
C=C=C1CCC1(C)CF -> C=C(CF)CCC#CC | -3.9 | 49.3
C=C=C1CCC1(C)CF -> CC#CCC/C(C)=C/F | -6.0 | 53.3